Computed reactions and their energies (gas phase, no zero-point energy; reactants and products apart; closed-shell steps only; from a machine-learned potential)

**C#CNC1=CN1.C/N=N\C(=N)O**
→ C/N=N\C(N)(O)C=C=NC1=CN1: ΔE = -22.6 ± 0.8 kcal/mol

---

**O=C1NCN1SS**
→ C=[NH+]/C([O-])=N/SS: ΔE = 26.3 ± 0.5 kcal/mol
→ OC12NCN1SS2: ΔE = 36.0 ± 0.5 kcal/mol
→ C=NSS.N=C=O: ΔE = 13.5 ± 0.5 kcal/mol
→ C=N.O=C=NSS: ΔE = 23.2 ± 0.5 kcal/mol
→ O=CNCN=S=S: ΔE = 5.1 ± 0.5 kcal/mol
→ O=C(S)NCN=S: ΔE = 20.3 ± 2.1 kcal/mol
→ OC1=NCN1SS: ΔE = 19.3 ± 0.5 kcal/mol
→ O=C=NCNSS: ΔE = -4.0 ± 0.5 kcal/mol

---

**NN[C@H]1OC[C@H]1PCl**
→ C=CPCl.NNC=O: ΔE = -8.3 ± 0.6 kcal/mol
→ C=O.NN/C=C\PCl: ΔE = 9.7 ± 0.6 kcal/mol

---

**CN1SC1=S.COC(=O)OS**
→ CNC(=S)SSOC(=O)OC: ΔE = -68.2 ± 0.8 kcal/mol

---

**C[C@H]1CO[C@H]([SiH3])SN1N**
→ CCCOC([SiH3])SN=N: ΔE = 8.0 ± 0.6 kcal/mol
→ CC(CO)N(N)SC=[SiH2]: ΔE = 23.1 ± 0.6 kcal/mol
→ C=C(C)N(N)SC(O)[SiH3]: ΔE = 7.9 ± 0.6 kcal/mol

---

**CC1=C[C@H](S)N[C@@H]1F**
→ CC1=CC([S-])[NH+]=C1.F: ΔE = 28.8 ± 0.6 kcal/mol
→ CC1=C[C@H]([S-])[NH2+][C@@H]1F: ΔE = 26.9 ± 0.6 kcal/mol
→ CC1=CC=NC1F.S: ΔE = 19.8 ± 0.6 kcal/mol
→ C[C@H]1[C@@H]2S[C@@H]2N[C@@H]1F: ΔE = -0.2 ± 0.6 kcal/mol
→ CC1=C=CNC1F.S: ΔE = 76.9 ± 0.6 kcal/mol
→ CC(/C=C/S)C(=N)F: ΔE = 7.8 ± 0.6 kcal/mol

---

**NNSC(F)=S.O=C=C(O)Cl**
→ NNS[C@]1(F)SC(=O)[C@@]1(O)Cl: ΔE = -42.8 ± 0.8 kcal/mol
→ NNSC(F)(S)OC(Cl)=C=O: ΔE = -4.4 ± 0.8 kcal/mol

---

**C#CNCO.C=CC(S)CC**
→ CCC(S)CCC=C=NCO: ΔE = -35.2 ± 0.8 kcal/mol
→ C#CN(CO)CCC(S)CC: ΔE = -15.5 ± 0.8 kcal/mol

---

**COC1=C(C)CCO1**
→ COC(=O)C1(C)CC1: ΔE = -15.9 ± 0.3 kcal/mol
→ CC1(C)CCOC1=O: ΔE = -38.2 ± 0.3 kcal/mol

---

**C/N=C(\NC)N(CO)OC**
→ C=O.CNC(=NOC)NC: ΔE = 16.8 ± 0.7 kcal/mol

---

**C/C=N/C1(Cl)CC1**
→ C/C=C(Cl)/N=C/C: ΔE = -10.6 ± 0.5 kcal/mol

---

**CC1=C(N)C([SiH3])C1**
→ C=C(C)/C(N)=C\[SiH3]: ΔE = -8.1 ± 0.5 kcal/mol
→ CC1=C(N)C=C1.[SiH4]: ΔE = 66.4 ± 0.5 kcal/mol
→ CC(=C=N)CC[SiH3]: ΔE = 2.8 ± 0.5 kcal/mol